Isomers, calculated energies in kcal/mol (electronic energies, gas phase; best shapes found; machine-learned potential, ±0.7 kcal/mol)

| isomer | energy |
|---|---|
| C/C=C/CC(F)(F)F | 0 |
| CC/C=C/C(F)(F)F | 3 |
| CC[C@H]1[C@H](F)C1(F)F | 34 |

---

| isomer | energy |
|---|---|
| Nc1ccc(/C=C/[SiH3])cc1 | 0 |
| Nc1ccc(C2C[SiH2]2)cc1 | 13 |
| N=C1C=CC(/C=C/[SiH3])=CC1 | 27 |
| NC1=C[C@H]2C(=C[C@@H]2[SiH3])C=C1 | 47 |

---

| isomer | energy |
|---|---|
| CCC(=S)C(C)N/C(F)=N/C | 0 |
| C/C=C1\SN(C)[C@H](F)N[C@H]1C | 11 |
| C=N[C@H](F)N[C@@H](C)C(=S)CC | 15 |
| C/C=C(\SNC)C(C)/N=C/F | 24 |
| CC[C@@]12SN(C)[C@H](F)N1[C@H]2C | 24 |

---

| isomer | energy |
|---|---|
| CC(F)C/C=C\SN=O | 0 |
| C[C@H](F)[C@@H](/C=C\S)N=O | 7 |
| C[C@H](F)/C=C/[C@H](S)N=O | 8 |
| C[C@H](F)[C@H]1[C@H](C=S)N1O | 12 |
| CC(F)C1C=CS[NH+]1[O-] | 12 |